Easiest reactions found, calculated (electronic energies, gas phase; reactants and products apart; from a machine-learned potential, ±0.6 kcal/mol)

{"reactant": "C=CC#COO.N#C/C(F)=C\\O", "reactions_kcal_mol": [{"product": "N#C[C@]1(F)CC=C=C(OO)[C@@H]1O", "reaction_energy": -30, "barrier": 23, "type": "[4+2] cycloaddition"}]}

{"reactant": "CCC(C)(O)N(C)S", "reactions_kcal_mol": [{"product": "CCC(C)(O)[NH+](C)[S-]", "reaction_energy": 3, "barrier": 37, "type": "[1,2] hydrogen shift"}, {"product": "CCC(C)=O.CNS", "reaction_energy": 9, "barrier": 43}, {"product": "C/C(O)=[N+](\\C)[S-].CC", "reaction_energy": 4, "barrier": 57, "type": "loss of ethane"}, {"product": "C=C(O)CC.CNS", "reaction_energy": 21, "barrier": 69}, {"product": "C.CCC(=O)N(C)S", "reaction_energy": -4, "barrier": 80, "type": "loss of methane"}, {"product": "CC.CC(=O)N(C)S", "reaction_energy": -2, "barrier": 83, "type": "loss of ethane"}]}